Addition: 6 computed examples (gas phase, electronic energies; relative to separate molecules; ±4 kJ/mol)

barrier, reaction energy in kJ/mol
C=C(S)C(=O)O.Clc1coc(Cl)n1 | C=C(S)C(=O)OC1(Cl)NC(Cl)=CO1 | 87 | +15
C=C=CBr.CC1=CC1(O)O | C=C1C(C/C=C/Br)C1(O)O | 148 | -173
C/N=C(\S)Cl.CC(O)=C1CC1 | C=C(O)C1(N(C)C(S)Cl)CC1 | 148 | -80
S=C1C=NPC1.SC1=CON1Cl | S[C@@H]1[C@@H](SC2=CN=[PH]=C2)ON1Cl | 71 | -132
C1OCC2=C1S2.CCN/N=C/O | CC/N=N/[C@@H](O)[C@@]12COC[C@@H]1S2 | -9 | -333
CC1(Cl)C=NC1.S=C[C@@]12C[C@@H]1O2 | C[C@@]1(Cl)C=N[C@@H]1[C@@H](S)[C@@]12C[C@@H]1O2 | 122 | -93